Isomers, calculated energies in kJ/mol (gas phase, electronic energies; best shapes found; ±2 kJ/mol)

| isomer | energy |
|---|---|
| C=C(C)N=C=CP | 0 |
| C=C=NC1(C)CP1 | 4 |
| C=C=N/C(C)=C\P | 4 |
| C=C=N/C(C)=C/P | 9 |
| C#C/N=C(/C)CP | 35 |

| isomer | energy |
|---|---|
| C[C@@H]1C[SiH2]C[C@H]1Br | 0 |
| C[SiH2]C/C(C)=C/Br | 57 |
| C[Si@@H]1C[C@@]1(C)CBr | 91 |